Loss of ammonia: 6 computed examples (electronic energies, gas phase; closed-shell steps only; machine-learned potential)

barrier in kcal/mol
NC[C@@H](F)C1=NCC(=O)[C@H]1F → C=C(F)C1=NCC(=O)C1F.N: 61.1 ± 0.8
COCC(C)/N=C/N → N.[C-]#[N+]C(C)COC: 88.4 ± 0.6
CC#CC(C)(N)CS → CC#C/C(C)=C/S.N: 67.7 ± 0.6
CO/C(C)=C(\Cl)SN → C=C(OC)C(=S)Cl.N: 57.1 ± 2.1
NCCN1CN1SN → C=CN1CN1SN.N: 68.4 ± 0.6
CC1=N[C@@H](N)CCN1[C@@H](O)Cl → C=C1N=CCCN1C(O)Cl.N: 73.0 ± 0.8